Loss of methylamine, calculated (gas phase, electronic energies; products apart; closed-shell steps only; machine-learned potential)

(barrier, reaction energy; kcal/mol)
C=C[C@@H](CCl)[C@@](C)(CN)OC → C=C/C(CCl)=C(\C)OC.CN: 103.6 ± 0.8, +16.9 ± 0.8
C=CC(=N)CONC → C=CC(=N)C=O.CN: 62.8 ± 0.6, -24.2 ± 0.6
C=CCCC(=C)C(O)(Cl)NC → C=CCCC(=C)C(=O)Cl.CN: 36.4 ± 0.8, +5.9 ± 0.8
NCC(O)(O)CCl → CN.O=C(O)CCl: 85.9 ± 0.5, +8.7 ± 0.5
CN/N=C/CN → CN.N#CCN: 57.5 ± 0.4, -14.2 ± 0.4
C=C1OCN1CCCN → C=CN1COC1=C.CN: 83.3 ± 2.1, +23.0 ± 0.6